Lowest calculated barriers found (gas phase, no zero-point energy; reactants and products apart; closed-shell steps only; from a machine-learned potential)

Reactant: C1COOCN1.NC([SiH3])CO
Product: N=CCO.OCNCCO[SiH3]
Reaction energy: -3.19 ± 0.03 eV
Barrier: 1.61 ± 0.09 eV

Reactant: C1COOCN1.NC([SiH3])CO
Product: CNCCOO[SiH2]C(N)CO
Reaction energy: -1.39 ± 0.03 eV
Barrier: 1.96 ± 0.03 eV

---

Reactant: OC1COCN=N1
Product: N=NCOCC=O
Reaction energy: +0.42 ± 0.02 eV
Barrier: 1.74 ± 0.02 eV

Reactant: OC1COCN=N1
Product: N#N.OC1COC1
Reaction energy: -1.42 ± 0.02 eV
Barrier: 1.79 ± 0.09 eV

Reactant: OC1COCN=N1
Product: C1=NN=COC1.O
Reaction energy: +0.07 ± 0.02 eV
Barrier: 2.65 ± 0.02 eV

Reactant: OC1COCN=N1
Product: C=[N+]=[N-].O=CCO
Reaction energy: +0.69 ± 0.02 eV
Barrier: 2.71 ± 0.02 eV

Reactant: OC1COCN=N1
Product: C=N/N=C(/O)CO
Reaction energy: -0.48 ± 0.02 eV
Barrier: 3.27 ± 0.02 eV

Reactant: OC1COCN=N1
Product: C1=COCN=N1.O
Reaction energy: +0.40 ± 0.02 eV
Barrier: 3.47 ± 0.02 eV

---

Reactant: N#C/C(Br)=C\F.O=C=C(S)C=O
Product: N=C(C(=O)C(=S)C=O)/C(Br)=C\F
Reaction energy: -0.18 ± 0.04 eV
Barrier: 1.34 ± 0.04 eV

Reactant: N#C/C(Br)=C\F.O=C=C(S)C=O
Product: O=C=C(S)C(=O)/N=C/C(Br)=C\F
Reaction energy: -0.81 ± 0.04 eV
Barrier: 1.46 ± 0.04 eV

Reactant: N#C/C(Br)=C\F.O=C=C(S)C=O
Product: O=C=C(S)[C@H]1ON=C=C(Br)[C@H]1F
Reaction energy: +2.80 ± 0.04 eV
Barrier: 3.11 ± 0.04 eV

---

Reactant: O=C1CCCOC1O
Product: O=CC(=O)CCCO
Reaction energy: +0.42 ± 0.01 eV
Barrier: 2.07 ± 0.01 eV

Reactant: O=C1CCCOC1O
Product: O=CCC/C(O)=C/O
Reaction energy: +0.45 ± 0.01 eV
Barrier: 3.04 ± 0.02 eV

Reactant: O=C1CCCOC1O
Product: O=CCC/C(O)=C\O
Reaction energy: +0.60 ± 0.01 eV
Barrier: 3.07 ± 0.02 eV

Reactant: O=C1CCCOC1O
Product: OC1=CCCOC1O
Reaction energy: +0.38 ± 0.01 eV
Barrier: 3.18 ± 0.01 eV

Reactant: O=C1CCCOC1O
Product: C=CCC(=O)C(O)O
Reaction energy: +0.45 ± 0.01 eV
Barrier: 3.52 ± 0.01 eV

Reactant: O=C1CCCOC1O
Product: OC1=C(O)OCCC1
Reaction energy: +0.37 ± 0.01 eV
Barrier: 3.55 ± 0.01 eV

---

Reactant: C=C(Cl)C(N)(CC)P(C)CC
Product: CCP(C)[C@]1(N)CC[C@]1(C)Cl
Reaction energy: -0.15 ± 0.03 eV
Barrier: 3.07 ± 0.09 eV

Reactant: C=C(Cl)C(N)(CC)P(C)CC
Product: CCP(C)[C@]1(N)CCC[C@H]1Cl
Reaction energy: -0.77 ± 0.03 eV
Barrier: 4.86 ± 0.03 eV

---

Reactant: C=C(C)[C@]1(C)NCN[C@H]1C
Product: C=N[C@@](C)(C(=C)C)[C@H](C)N
Reaction energy: +0.50 ± 0.03 eV
Barrier: 2.67 ± 0.03 eV

Reactant: C=C(C)[C@]1(C)NCN[C@H]1C
Product: C=N[C@@H](C)[C@@](C)(N)C(=C)C
Reaction energy: +0.35 ± 0.03 eV
Barrier: 2.67 ± 0.03 eV

Reactant: C=C(C)[C@]1(C)NCN[C@H]1C
Product: C=C(C)C(C)NC/N=C/C
Reaction energy: +0.37 ± 0.03 eV
Barrier: 4.18 ± 0.03 eV

Reactant: C=C(C)[C@]1(C)NCN[C@H]1C
Product: C.C=C(C)C1=NCNC1C
Reaction energy: +0.20 ± 0.03 eV
Barrier: 4.28 ± 0.03 eV

---

Reactant: CCC1(S)N=NCO1
Product: CCC1([S-])[NH+]=NCO1
Reaction energy: +1.07 ± 0.03 eV
Barrier: 1.56 ± 0.02 eV

Reactant: CCC1(S)N=NCO1
Product: CCc1nnco1.S
Reaction energy: -0.35 ± 0.02 eV
Barrier: 1.64 ± 0.02 eV

Reactant: CCC1(S)N=NCO1
Product: CCC(=S)/N=N\CO
Reaction energy: +0.78 ± 0.02 eV
Barrier: 1.72 ± 0.02 eV

Reactant: CCC1(S)N=NCO1
Product: CCC1=NN(S)CO1
Reaction energy: +0.34 ± 0.02 eV
Barrier: 2.19 ± 0.09 eV

Reactant: CCC1(S)N=NCO1
Product: C=NN(S)C(=O)CC
Reaction energy: +0.14 ± 0.02 eV
Barrier: 2.19 ± 0.02 eV

Reactant: CCC1(S)N=NCO1
Product: CCC1(S)[N-][NH+]=CO1
Reaction energy: +0.92 ± 0.02 eV
Barrier: 2.63 ± 0.02 eV

Reactant: CCC1(S)N=NCO1
Product: CCC12OCNN1S2
Reaction energy: +0.71 ± 0.02 eV
Barrier: 2.84 ± 0.03 eV

Reactant: CCC1(S)N=NCO1
Product: CC.S=C1N=NCO1
Reaction energy: +0.66 ± 0.02 eV
Barrier: 3.63 ± 0.03 eV

---

Reactant: NC1(N)CCCC1=S
Product: N.N=C1CCCC1=S
Reaction energy: +0.56 ± 0.02 eV
Barrier: 2.57 ± 0.02 eV

Reactant: NC1(N)CCCC1=S
Product: N=C(N)CCCC=S
Reaction energy: +0.39 ± 0.02 eV
Barrier: 2.94 ± 0.09 eV

Reactant: NC1(N)CCCC1=S
Product: NC(N)=CCCC=S
Reaction energy: +0.76 ± 0.02 eV
Barrier: 3.06 ± 0.03 eV

Reactant: NC1(N)CCCC1=S
Product: C=CCC(N)(N)C=S
Reaction energy: +1.04 ± 0.02 eV
Barrier: 3.07 ± 0.03 eV

Reactant: NC1(N)CCCC1=S
Product: N=C(N)CCC[C]S
Reaction energy: +2.37 ± 0.03 eV
Barrier: 3.28 ± 0.09 eV